Calculated reaction energies (gas phase, no zero-point energy; products apart; machine-learned potential, ±0.03 eV)

# C=C(C)B(C=S)COCO
  CC12CC3[S+]1[B-]32COCO   ΔE = -0.02 eV
  C=C(C)B(C=S)CO.C=O   ΔE = 0.76 eV
  C=C1CSCB1COCO   ΔE = -0.78 eV